Isomers by computed energy, kcal/mol (gas phase, no zero-point energy; best shapes found; ±0.5 kcal/mol)

| isomer | energy |
|---|---|
| CC(C)OCP(C)CS | 0 |
| CPCC(S)OC(C)C | 3 |
| CPC(CS)OC(C)C | 5 |

| isomer | energy |
|---|---|
| Cc1cc(N)c[nH]1 | 0 |
| Cn1ccc(N)c1 | 7 |
| CC1=NC=C(N)C1 | 10 |
| CC1C=C(N)C=N1 | 11 |
| CC1C=NC=C1N | 15 |

| isomer | energy |
|---|---|
| F[C@@]1(Cl)CC[C@H]1Br | 0 |
| C=C(C)C(F)(Cl)Br | 1 |
| F/C(Br)=C/CCCl | 2 |
| FC(Cl)(Br)C1CC1 | 8 |
| F[C@@]1(Br)C[C@H]1CCl | 11 |
| F[C-]([Cl+]Br)C1CC1 | 56 |

| isomer | energy |
|---|---|
| C=C(/C=C/C)CC | 0 |
| C=C(C)C(=C)CC | 0 |
| C=CCC(=C)CC | 6 |
| C=C(CC)C1CC1 | 11 |

| isomer | energy |
|---|---|
| CSC1=CCCN1 | 0 |
| CC(=C=S)CCN | 13 |
| CSC#CCCN | 27 |
| C=C=C(CN)SC | 27 |

| isomer | energy |
|---|---|
| C=C=C(OCC)C(O)=S | 0 |
| C=C=COC(C)C(=O)S | 1 |
| C=C[C@]12O[C@@H](C)[C@@]1(O)S2 | 1 |
| CC#COC(C)C(=O)S | 4 |
| CC#COC(C)C(O)=S | 8 |
| C=C=C1O[C@@H](C)[C@@]1(O)S | 15 |